Retro-[4+2] cycloaddition, calculated barrier and reaction energy (gas phase, no zero-point energy; products apart; closed-shell steps only)

(barrier, reaction energy; eV)
C1=CCCPC=1 → C#CC=C.C=P: 1.72 ± 0.02, 1.25 ± 0.02
Cl[C@H]1O[C@H]2CC2=CS1 → O=CCl.S=CC1=CC1: 1.61 ± 0.02, 0.86 ± 0.02
C#CC1=C(C)CCCN1 → C#CC(=N)C(=C)C.C=C: 2.68 ± 0.03, 1.75 ± 0.03
COC1=C(C)OC(C)CN1 → C=CC.COC(=N)C(C)=O: 2.34 ± 0.03, 0.26 ± 0.03
CC1(C)C2=C1SCON2 → C=O.CC1(C)C(=N)C1=S: 0.38 ± 0.03, -0.79 ± 0.03
C[C@]1(Cl)N=NON(F)[C@@H]1NN → C/C(Cl)=N\N=O.NN/C=N/F: 1.96 ± 0.04, -0.24 ± 0.03
OOC1COC(O)=C=C1OCl → C=O.OC#C/C(=C/OO)OCl: 2.40 ± 0.03, 1.65 ± 0.03
CCCC1=C=C(C)CCO1 → C=C.CC#CC(=O)CCC: 1.62 ± 0.02, 0.11 ± 0.02
C=C1CN(C)C=C(F)P1S → C/N=C/C(F)=P/S.C=C=C: 2.80 ± 0.03, 2.12 ± 0.03
C1=CCCPC=1 → C#CC=P.C=C: 1.94 ± 0.02, 1.21 ± 0.02
O=CC1CNC(O)=C=N1 → C=CC=O.N#CC(=N)O: 0.78 ± 0.03, -1.26 ± 0.03
N=CC1NOC=CC1=N → N=C=CC=O.N=CC=N: 1.72 ± 0.03, -0.16 ± 0.03